O=C/C=C\c1ccncc1 with 5 partners: lowest calculated barriers found (gas phase, no zero-point energy; relative to separate molecules; ±4 kJ/mol)

barrier and reaction energy in kJ/mol
aniline → NC1=C[C@H]2C=C[C@@H]1[C@@H](C=O)[C@H]2c1ccncc1   143   9
hydrogen cyanide → N#CC(/C=C\O)c1ccncc1   146   -76
formonitrile oxide → O=C[C@H]1ON=C[C@H]1c1ccncc1   55   -169
furan → C1=C[C@H]2O[C@@H]1O[C@H]2/C=C\c1ccncc1   110   18
vinyl alcohol → O=CCC(CC=O)c1ccncc1   98   -128